Substituent effects on [R]C#N with boron trifluoride, calculated (gas phase, electronic energies; relative to separate molecules; lowest routes found; from a machine-learned potential, ±0.6 kcal/mol)

R = difluoromethyl: FB(F)F.N#CC(F)F → FB(F)/N=C(\F)C(F)F

barrier, reaction energy (kcal/mol)
- fluoro  27.0  -9.6
- acetoxy  27.1  -0.4
- methoxymethyl  33.3  +11.5
- difluoromethyl  36.4  +9.2
- H  37.1  +12.2
- cyano  42.1  +13.2
- dihydroxyboryl  42.6  +19.4